Computed reactions and their energies (electronic energies, gas phase; relative to separate molecules; ±0.8 kcal/mol)

C1=CC(c2cccs2)CC1.CS

| product | reaction energy (kcal/mol) |
|---|---|
| CS[C@@H]1CCC[C@@H]1c1cccs1 | -20.7 |
| CS[C@@H]1CC=C([C@@H]2C=CCC2)S1 | -4.1 |